Ring closure (ring of 4): 6 computed examples (gas phase, no zero-point energy; closed-shell steps only; ±0.6 kcal/mol)

barrier, reaction energy in kcal/mol
- C/C=C1\OPOC1=C=S → CC1C(=S)C2=C1OPO2: 34.4, 11.1
- O=C1C=CC(Br)CC1 → Br[C@H]1CCC2=C[C@@H]1O2: 90.5, 71.7
- C=C(S)/C(=C\CC)SC → CCC1CC(S)=C1SC: 40.0, 3.8
- C=C(SC)C(=C)[SiH](C)O → CSC1=C([SiH](C)O)CC1: 39.9, 4.1
- C=C(OC#N)C1=CC1 → N#COC1=C2CC2C1: 67.3, 26.3
- C=C(Br)/C(NC)=C(\C)N → CNC1=C(Br)CC1(C)N: 34.4, 5.1